Calculated relative energies of isomers, kcal/mol (electronic energies, gas phase; best shapes found; ±0.6 kcal/mol)

isomer,energy
C[C@@H]1C[C@@H](F)C(C)(C)O1,0.0
CC(C)[C@@]1(F)C[C@H](C)O1,9.5
CC(C)=C(F)CC(C)O,10.3

isomer,energy
C/C=C/C=N/C=O,0.0
C/C=C\C=N/C=O,2.7
CC1C=CN1C=O,11.4
CC1=CC2OCN12,44.0
CC1=[N+](C=O)[CH-]C1,51.9

isomer,energy
O=CC=C=C1CCCC1,0.0
OCC#CC1=CCCC1,12.7
OC=C=C=C1CCCC1,18.9

isomer,energy
C=C(C)CCOC(F)(F)F,0.0
C/C=C/CCOC(F)(F)F,0.5
CC/C=C/COC(F)(F)F,1.9
C=CCCCOC(F)(F)F,2.0
FC(F)(F)OCCC1CC1,8.0